Computed reactions, easiest found (gas phase, electronic energies; from a machine-learned potential, ±0.6 kcal/mol)

reaction, barrier, reaction energy (kcal/mol)
C#C[SiH](N)/N=C1/CC1=S >> C#C/[Si](N)=N\C1=C(S)C1  24.1  14.1
C#C[SiH](N)/N=C1/CC1=S >> C=C1N(C2=CC2=S)[SiH]1N  43.6  0.9
C#C[SiH](N)/N=C1/CC1=S >> C#C[SiH](N)/N=C1C=C/1S  56.6  -7.0